Computed reactions and their energies (electronic energies, gas phase; products apart; closed-shell steps only; ±3 kJ/mol)

CC(C)/[CH:1]=C/[C@H:2](C=O)[C@@H:3]1[CH2:4][O:5]1 → CC(C)[CH:1](/C=[CH:2]/C=O)[CH2:4][CH:3]=[O:5] (rearrangement): broken C2-C3, C4-O5; formed C1-C4; ΔE = -107 kJ/mol

CC(C)/C=C/[C@@H:1](C=O)[C@H:2]1C[O:3]1 → CC(C)/C=C/[C:1](C=O)=[CH:2]\C[OH:3] (rearrangement): broken C1-H4, C2-O3; formed O3-H4; ΔE = -69 kJ/mol

CC(C)/[CH:1]=C/[C@H:2](C=O)[C@@H:3]1[CH2:4][O:5]1 → CC(C)[CH:1](/C=[CH:2]\C=O)[CH2:4][CH:3]=[O:5] (rearrangement): broken C2-C3, C4-O5; formed C1-C4; ΔE = -95 kJ/mol

CC(C)/C=C/[C@@H](C=O)[C@H:1]1[CH2:2][O:3]1 → CC(C)/C=C/C(C=O)[C:1]([CH3:2])=[O:3] (rearrangement): broken C1-H4, C2-O3; formed C2-H4; ΔE = -118 kJ/mol

CC(C)/C=C/[C@H:1](C=[O:2])[C@@H]1CO1 → CC(C)/C=C/[C:1](=C/[OH:2])C1CO1 ([1,3] hydrogen shift): broken C1-H3; formed O2-H3; ΔE = -9 kJ/mol


C=C[CH:1](C=O)[CH2:2][F:3] → C=C[C:1](C=O)=[CH2:2].[FH:3] (loss of hydrogen fluoride): broken C1-H4, C2-F3; formed F3-H4; ΔE = 23 kJ/mol

C=C[CH:1](C=[O:2])CF → C=C/[C:1](=C/[OH:2])CF ([1,3] hydrogen shift): broken C1-H3; formed O2-H3; ΔE = 14 kJ/mol

FC[CH:2](C=[CH2:1])[CH:3]=[O:4] → FC[C:2]1=C[CH2:1][O:4][CH2:3]1 (rearrangement): broken C2-H5; formed C1-O4, C3-H5; ΔE = 3 kJ/mol

C=C[CH:1]([CH:2]=O)[CH2:3]F → C=C[CH2:1][C:2](=O)[CH2:3]F (rearrangement): broken C1-C3, C2-H4; formed C1-H4, C2-C3; ΔE = -16 kJ/mol

C=C[CH:1](C=[O:2])CF → C=C/[C:1](=C\[OH:2])CF ([1,3] hydrogen shift): broken C1-H3; formed O2-H3; ΔE = 9 kJ/mol


CS[CH:1](/C=C\C#[C:3]C)[CH:2]=O → CS/[CH:1]=C\C=C=[C:3](C)[CH:2]=O ([1,5] shift of a group): broken C1-C2; formed C2-C3; ΔE = -19 kJ/mol

CC#C/[CH:1]=[CH:2]\[CH:3](C=O)SC → CC#C[C@@H:1]1[CH2:2][C@:3]1(C=O)SC (rearrangement): broken C3-H4; formed C1-C3, C2-H4; ΔE = 22 kJ/mol

CSC(/[CH:1]=C\C#[C:4]C)[CH:2]=[O:3] → CS[C@@H]1[C@@H:1]2C=C=[C:4](C)[C@H:2]1[O:3]2 (rearrangement): formed C1-O3, C2-C4; ΔE = 206 kJ/mol

CSC(/[CH:1]=C\C#[C:3]C)[CH:2]=O → CSC1[CH2:1]C=C=[C:3](C)[C:2]1=O (rearrangement): broken C2-H4; formed C1-H4, C2-C3; ΔE = 19 kJ/mol

CSC(C=O)/[CH:1]=C\C#C[CH3:2] → CSC(C=O)[CH2:1]C=C=C=[CH2:2] ([1,5] hydrogen shift): broken C2-H3; formed C1-H3; ΔE = 58 kJ/mol


CP(C)C(C=O)/C=C/S([CH3:1])=[O:2] → CP(C)C(C=O)/C=C/[S+]([CH2-:1])[OH:2] ([1,3] hydrogen shift): broken C1-H3; formed O2-H3; ΔE = 125 kJ/mol

CP(C)C(C=O)/C=[CH:1]/S(C)=[O:2] → CP(C)C(C=O)/C=[C-:1]/[S+](C)[OH:2] ([1,3] hydrogen shift): broken C1-H3; formed O2-H3; ΔE = 147 kJ/mol

CS(/C=C/[CH:1](C=O)[P:3](C)C)=[O:2] → C[S+](/C=C/[CH:1]=C\[O-])[O:2][P:3](C)C ([1,5] shift of a group): broken C1-P3; formed O2-P3; ΔE = 29 kJ/mol

CS(/C=C/[CH:1](C=O)[P:3](C)C)=[O:2] → C[S+](/C=C/[CH:1]=C/[O-])[O:2][P:3](C)C ([1,5] shift of a group): broken C1-P3; formed O2-P3; ΔE = 21 kJ/mol

CP(C)C(C=O)/[CH:1]=C/S(=O)[CH3:2] → CP(C)C(C=O)[CH2:1]C=S(=O)=[CH2:2] ([1,4] hydrogen shift): broken C2-H3; formed C1-H3; ΔE = 192 kJ/mol


CN(C)/C=C/[CH:1](C=[O:2])[Si:3](C)(C)C → CN(C)/C=C/[CH:1]=C/[O:2][Si:3](C)(C)C ([1,3] shift of a group): broken C1-Si3; formed O2-Si3; ΔE = -74 kJ/mol

CN(C)/C=C/[CH:1]([CH:2]=O)[Si:3](C)(C)C → CN(C)/C=C/[CH:1]=[C:2]=O.C[SiH:3](C)C (fragmentation): broken C1-Si3, C2-H4; formed Si3-H4; ΔE = 135 kJ/mol

CN(C)/C=C/[CH:1](C=[O:2])[Si](C)(C)C → CN(C)/C=C/[C:1](=C/[OH:2])[Si](C)(C)C ([1,3] hydrogen shift): broken C1-H3; formed O2-H3; ΔE = 32 kJ/mol

CN(C)/C=[CH:1]/[CH:2](C=O)[Si:3](C)(C)C → CN(C)C=[C:1]=[CH:2]C=O.C[SiH:3](C)C (fragmentation): broken C1-H4, C2-Si3; formed Si3-H4; ΔE = 186 kJ/mol


C/[CH:1]=C/[CH:2](C=O)[P:3](C)[CH3:4] → C[CH2:1]/C=[CH:2]/C=O.C[P:3]=[CH2:4] (fragmentation): broken C2-P3, C4-H5; formed C1-H5; ΔE = 120 kJ/mol

CP(C)[CH:2](C=O)/C=[CH:1]/C → CP(C)/[C:2](C=O)=C/[CH2:1]C (rearrangement): broken C2-H3; formed C1-H3; ΔE = -1 kJ/mol

CP(C)[CH:2](/C=[CH:1]/C)[CH:3]=[O:4] → CP(C)[C:2]1=C[CH:1](C)[O:4][CH2:3]1 (rearrangement): broken C2-H5; formed C1-O4, C3-H5; ΔE = 0 kJ/mol

CP(C)C(/[CH:1]=C/[CH3:4])[CH:2]=[O:3] → CP(C)[C@@H]1[C@H:1](C=[CH2:4])[C@H:2]1[OH:3] (rearrangement): broken C4-H5; formed C1-C2, O3-H5; ΔE = 79 kJ/mol


CS(/C=C\[CH2:1]C=O)=[O:2] → C[S+](/C=C\[CH:1]=C/[O-])[OH:2] ([1,5] hydrogen shift): broken C1-H3; formed O2-H3; ΔE = 43 kJ/mol

CS(/C=C\[CH2:1][CH:2]=O)=[O:3] → C[S+](/C=C\[CH2-:1])[O:3][CH:2]=O ([1,5] shift of a group): broken C1-C2; formed C2-O3; ΔE = 40 kJ/mol

CS(/[CH:1]=C\CC=O)=[O:2] → C[S+](/[C-:1]=C\CC=O)[OH:2] ([1,3] hydrogen shift): broken C1-H3; formed O2-H3; ΔE = 154 kJ/mol

O=CC/C=C\S([CH3:1])=[O:2] → O=CC/C=C\[S+]([CH2-:1])[OH:2] ([1,3] hydrogen shift): broken C1-H3; formed O2-H3; ΔE = 122 kJ/mol

CS(/C=[CH:1]\C[CH:2]=[O:3])=[O:4] → C[S+]1[CH-][CH:1]2C[CH:2]([O:3]2)[O:4]1 (rearrangement): formed C1-O3, C2-O4; ΔE = 172 kJ/mol

CS(/C=[CH:1]\CC=O)=[O:2] → C[S+]1[CH-][CH:1](CC=O)[O:2]1 (ring closure (ring of 4)): formed C1-O2; ΔE = 224 kJ/mol


CN(C)/[CH:1]=C/[CH:2](C=O)[P:3](C)[CH3:4] → CN(C)[CH2:1]/C=[CH:2]\C=O.C[P:3]=[CH2:4] (fragmentation): broken C2-P3, C4-H5; formed C1-H5; ΔE = 146 kJ/mol

CN(C)/[CH:1]=[CH:2]/[CH:3](C=O)P(C)C → CN(C)[C@H:1]1[CH2:2][C@@:3]1(C=O)P(C)C (rearrangement): broken C3-H4; formed C1-C3, C2-H4; ΔE = 32 kJ/mol